Isomers, calculated energies in kcal/mol (gas phase, no zero-point energy; best shapes found; from a machine-learned potential, ±0.6 kcal/mol)

| isomer | energy |
|---|---|
| C/N=c1/sonc1S | 0.0 |
| C/N=c1/so[nH]c1=S | 6.6 |
| CN1S/C1=C(/S)N=O | 35.2 |